Easiest reactions found, calculated (gas phase, no zero-point energy; relative to separate molecules; products apart, ions in contact; closed-shell steps only; from a machine-learned potential)

P/C=C\c1ccncc1

| product | barrier (kcal/mol) | reaction energy (kcal/mol) | kind |
|---|---|---|---|
| P=C/C=C1/C=CN=CC1 | 36.1 ± 0.7 | +22.1 ± 0.7 | [1,5] hydrogen shift |
| c1cc(C2CP2)ccn1 | 43.7 ± 2.1 | -4.3 ± 0.6 |  |
| P=C/C=C1\C=CN=CC1 | 58.1 ± 2.1 | +23.4 ± 0.6 | hydrogen shift |
| C1=CC2=CCN=CC2P1 | 69.0 ± 0.6 | +9.5 ± 0.6 |  |
| P=CCc1ccncc1 | 72.9 ± 0.7 | +0.7 ± 0.6 | [1,3] hydrogen shift |

[NH+]#CCc1ccco1

| product | barrier (kcal/mol) | reaction energy (kcal/mol) | kind |
|---|---|---|---|
| C=C1C=CC=[O+]1.[C-]#[NH+] | 23.8 ± 0.6 | +22.1 ± 0.6 | dissociation |
| N#CCc1ccc[oH+]1 | 34.4 ± 0.6 | +23.8 ± 0.6 | [1,5] hydrogen shift |
| N=C=CC1C=CC=[O+]1 | 51.6 ± 0.6 | +16.4 ± 0.6 | [1,2] hydrogen shift |
| C=C=CC(=O)CC#[NH+] | 84.0 ± 0.6 | +24.5 ± 0.6 |  |
| [NH2+]=C1C=C2OC=CC12 | 105.1 ± 0.6 | +13.3 ± 0.6 |  |

CCN1C=CO1.C[C@@H](O)[C@H](S)Cl

| product | barrier (kcal/mol) | reaction energy (kcal/mol) | kind |
|---|---|---|---|
| CCN1OC[C@@H]1O[C@H](C)[C@H](S)Cl | 44.2 ± 0.8 | -17.8 ± 0.8 | addition |
| CCN1C[C@@H](O[C@H](C)[C@H](S)Cl)O1 | 48.3 ± 0.9 | -21.3 ± 0.8 | addition |

CCOC1(C)CP1CO

| product | barrier (kcal/mol) | reaction energy (kcal/mol) | kind |
|---|---|---|---|
| CCOC(C)(C)/P=C/O | 67.9 ± 2.1 | -0.1 ± 0.6 |  |
| C=C1CP1CO.CCO | 76.5 ± 0.6 | +27.4 ± 0.6 | loss of ethanol |
| CC1=CP1CO.CCO | 77.2 ± 0.6 | +29.4 ± 0.6 | loss of ethanol |

BrC1=N[C@@H]2O[C@H]12.C/C=C(/N)N=S

| product | barrier (kcal/mol) | reaction energy (kcal/mol) | kind |
|---|---|---|---|
| C[C@H]1C(N)=NSN2[C@@H]3O[C@@H]3[C@@]12Br | 1.0 ± 2.2 | -70.6 ± 2.2 | [4+2] cycloaddition |
| C[C@@H](/C(N)=N/[S-])[N+]1=C(Br)[C@H]2O[C@H]21 | 1.6 ± 2.2 | -16.8 ± 2.2 | addition |
| C=C/C(N)=[N+](/[S-])[C@]1(Br)N[C@@H]2O[C@@H]21 | 20.1 ± 2.2 | -52.5 ± 2.2 | addition |
| C[C@H]1C(N)=NSO[C@H]2N=C(Br)[C@H]21 | 22.6 ± 2.2 | -87.0 ± 2.2 |  |
| C[C@@H](/C(N)=N/S)[C@]12N=C(Br)[C@H]1O2 | 44.3 ± 2.2 | -53.4 ± 2.2 | addition |

CN(C)/C=C\P

| product | barrier (kcal/mol) | reaction energy (kcal/mol) | kind |
|---|---|---|---|
| CN(C)C1CP1 | 46.5 ± 0.5 | -1.7 ± 0.4 |  |
| C#C.CN(C)P | 66.4 ± 0.5 | +35.5 ± 0.4 | loss of acetylene |
| C.C/N=C/C=P | 67.7 ± 0.5 | +5.7 ± 0.4 | loss of methane |
| CN1C=CPC1.[H][H] | 95.1 ± 0.4 | +10.5 ± 0.4 | loss of hydrogen |